Calculated reactions, lowest barriers found (gas phase, electronic energies; products apart; closed-shell steps only)

reaction, barrier, reaction energy (kJ/mol)
C=C(CC)SC#CC>>C#CCC.CC=C=S  232 ± 2  108 ± 2
C=C(CC)SC#CC>>C=C=CC.CC=C=S  234 ± 2  105 ± 2
C=C(CC)SC#CC>>C=C1CCC(C)[C]S1  292 ± 3  50 ± 2
C=C(CC)SC#CC>>C=C=CC.CC#CS  336 ± 9  153 ± 2
C=C(Cl)[Si]1(C)NCC1=C>>C#C[Si]1(C)NCC1=C.Cl  242 ± 3  102 ± 3